Calculated relative energies of isomers, eV (electronic energies, gas phase; best shapes found; ±0.02 eV)

CC1=COC[Si]1(C)C  0.00
CC1(C=O)C[Si]1(C)C  0.39
CC#C[Si](C)(C)CO  0.66
CC/[Si](C)=C(/C)C=O  0.92
C=[Si](C)/C(C)=C\OC  1.90